Calculated reactions, lowest barriers found (electronic energies, gas phase; reactants and products apart; from a machine-learned potential, ±0.9 kcal/mol)

reaction, reaction energy, barrier (kcal/mol)
C=[N+](C)[O-].CS(=O)(=O)CS(=O)(=O)Cl>>CN(CCl)OS(=O)(=O)CS(C)(=O)=O,-23.5,32.3
C=[N+](C)[O-].CS(=O)(=O)CS(=O)(=O)Cl>>C=NC.COS(=O)(=O)CS(=O)(=O)Cl,-29.8,73.6
C=[N+](C)[O-].CS(=O)(=O)CS(=O)(=O)Cl>>C=NC.CS(=O)(=O)CS1(=O)(Cl)OO1,68.8,75.3